Isomers, calculated energies in eV (electronic energies, gas phase; best shapes found)

isomer,energy
N=CCON=O,0.00
N=C/C=[N+](/[O-])O,0.09 ± 0.02
O=[N+]([O-])C1CN1,0.49 ± 0.02
O=NOC1CN1,0.61 ± 0.02
C=[NH+]C=[N+]([O-])[O-],0.96 ± 0.02
[O-]/[N+](O)=C1/CN1,1.93 ± 0.02
[O-]N(O)C1C=[NH+]1,3.20 ± 0.09

---

isomer,energy
C=C(N)C(F)=C=C=NC,0.00
CN=C=C1CC(N)=C1F,0.07 ± 0.03
CC1=C=C(F)C(=[NH2+])C[N-]1,0.16 ± 0.03
C[N-]C1=C=C(F)C(=[NH2+])C1,0.31 ± 0.03
C=C([NH-])/C(F)=C/C#[N+]C,1.45 ± 0.09
CN1C#CC(F)=C(N)C1,1.56 ± 0.03